Computed reactions and their energies (gas phase, no zero-point energy; relative to separate molecules; products apart, ions in contact; from a machine-learned potential, ±3 kJ/mol)

C=CC#CC(C)(O)NC
- C=CC#CC(C)=O.CN: ΔE = +38 kJ/mol  (loss of methylamine)
- C#CC=C.CNC(C)=O: ΔE = -19 kJ/mol
- CC=C=C1OC1(C)NC: ΔE = +66 kJ/mol
- CC=C=C1CC1(O)NC: ΔE = +75 kJ/mol

---

OC1COCO1.S=CC1=CNC1
- O[C@H]1OCO[C@H]1[C@@H]1NC/C1=C/S: ΔE = -86 kJ/mol  (addition)

---

CCC1=C(C)N(N)CC(C)=N1
- CCC1=NC(C)=CN(N)C1C: ΔE = +2 kJ/mol  ([1,5] hydrogen shift)
- CCC1=NC(C)C[N+](=N)[C-]1C: ΔE = +19 kJ/mol  ([1,4] hydrogen shift)
- C=C(C)/N=C(CC)\C(C)=N\N: ΔE = +32 kJ/mol  (ring opening)
- C.C=C1N=C(C)CN(N)C1=C: ΔE = +85 kJ/mol  (loss of methane)

---

ClC1COON1.Cn1ccn(F)c1=N
- C1=NOOC1.CN1C(=N)N(F)CC1Cl: ΔE = -58 kJ/mol

---

C=C1CC(N)(Cl)C=CO1
- C=C1CC(=[NH2+])C=CO1.[Cl-]: ΔE = +14 kJ/mol  (dissociation)
- C=C(Cl)C/C(N)=C\C=O: ΔE = +2 kJ/mol
- C=C=C.N/C(Cl)=C/C=O: ΔE = +173 kJ/mol  (retro-[4+2] cycloaddition)
- C=C1CC([NH3+])(Cl)[C-]=CO1: ΔE = +296 kJ/mol  ([1,3] hydrogen shift)
- NC1(Cl)C=CCC(=O)C1: ΔE = -56 kJ/mol  ([1,3] shift of a group)
- C#CCC(N)(Cl)/C=C\O: ΔE = +105 kJ/mol
- C=C(C)O/C=C\C(=N)Cl: ΔE = +66 kJ/mol

---

C/C=N/COC(N)OCC
- C=NCC.CCOC(N)=O: ΔE = -63 kJ/mol
- C=NC(C)N.CCOC=O: ΔE = -3 kJ/mol
- C=CNCOC(N)OCC: ΔE = +16 kJ/mol  ([1,3] hydrogen shift)
- C/C=N/C=O.CCOCN: ΔE = +43 kJ/mol
- C/C=N/COC=O.CCN: ΔE = +1 kJ/mol
- C=CN=C.CCOC(N)O: ΔE = +78 kJ/mol
- C/C=N/COC(N)=O.CC: ΔE = -85 kJ/mol  (loss of ethane)

---

CNP(C)C(C)(S)C#CF
- C/N=P/C.CC(S)=C=CF: ΔE = +58 kJ/mol
- CNP(C)SC(C)=C=CF: ΔE = -121 kJ/mol

---

C#C/C(P)=C\C.O=NC1(S)C=N1
- C=C=C(P)[C@H](C)S[C@@]1(N=O)C=N1: ΔE = -96 kJ/mol  (addition)